Computed reactions, easiest found (electronic energies, gas phase; products apart; closed-shell steps only; ±0.03 eV)

Start: CC1=NO[C@H](C)[C@]1(N)O

| product | barrier (eV) | reaction energy (eV) | kind |
|---|---|---|---|
| CC1=NOC(C)C1=O.N | 1.74 | 0.26 | loss of ammonia |
| CC1=NOC(C)C1=N.O | 2.22 | 0.41 | loss of water |
| C=CC(N)(O)/C(C)=N\O | 3.08 | 0.72 |  |
| C[C@H]1ON[C@@]2(C)O[C@@]12N | 3.17 | 0.98 |  |
| C[C@H]1ON[C@]2(C)N[C@]12O | 3.68 | 1.35 |  |